[SiH3]CCl with 6 partners: lowest calculated barriers found (gas phase, electronic energies; reactants and products apart; ±1.9 kJ/mol)

| partner | products | barrier (kJ/mol) | reaction energy (kJ/mol) |
|---|---|---|---|
| ozone | OOO[SiH2]CCl | 65 | -325 |
| methyl azide | CN/N=N\[SiH2]CCl | 119 | -114 |
| hydrazine | NN[SiH2]CCl.[H][H] | 164 | -38 |
| nitrone | CN(C)O[SiH2]CCl | 54 | -218 |
| hydroxylamine | NO[SiH2]CCl.[H][H] | 163 | -73 |
| cyclopentadiene | ClC[SiH2]C1C=CCC1 | 120 | -112 |